Calculated barriers for different R in [R]C1=CC(=O)NC1=O with N,N-dimethylvinylamine (addition) (gas phase, no zero-point energy; relative to separate molecules; lowest routes found; ±4 kJ/mol)

R = hydroxymethyl: C=CN(C)C.O=C1C=C(CO)C(=O)N1 → CC(N(C)C)N1C(=O)C=C(CO)C1=O

barrier, kJ/mol
C=CN(C)C.O=C1C=C(B(O)O)C(=O)N1 → CC(N(C)C)N1C(=O)C=C(B(O)O)C1=O: 67
C=CN(C)C.O=C1C=CC(=O)N1 → CC(N(C)C)N1C(=O)C=CC1=O: 70
C#CCC1=CC(=O)NC1=O.C=CN(C)C → C#CCC1=CC(=O)N(C(C)N(C)C)C1=O: 77
C=CN(C)C.O=C1C=C(C(=O)O)C(=O)N1 → CC(N(C)C)N1C(=O)C=C(C(=O)O)C1=O: 72
C=CN(C)C.O=C1C=C(CO)C(=O)N1 → CC(N(C)C)N1C(=O)C=C(CO)C1=O: 77
C=CN(C)C.NCC1=CC(=O)NC1=O → CC(N(C)C)N1C(=O)C=C(CN)C1=O: 85
C=CN(C)C.O=C1C=C(Br)C(=O)N1 → CC(N(C)C)N1C(=O)C=C(Br)C1=O: 69
C=CN(C)C.O=C1C=C(OC(F)(F)F)C(=O)N1 → CC(N(C)C)N1C(=O)C=C(OC(F)(F)F)C1=O: 72